[R]CN=C=O with methanethiol (addition): calculated barriers for 6 substituents R (gas phase, electronic energies; relative to separate molecules; closed-shell steps only; lowest routes found; ±3 kJ/mol)

R = acetyl: CC(=O)CN=C=O.CS → CC(=O)C/N=C(/O)CS

barrier, reaction energy (kJ/mol)
bromo: 332, -26
cyclopropyl: 332, -13
trimethylsilyl: 333, -20
oxiranyl: 334, -13
trifluoromethoxy: 335, -20
acetyl: 343, -14